Calculated reaction energies (gas phase, electronic energies; products apart; closed-shell steps only; machine-learned potential)

Reactions of CO[C@H](C[C@H](C)CN)N=S

| product | reaction energy (kcal/mol) | kind |
|---|---|---|
| CO[C@@H]1C[C@H](C)CNSN1 | -27 ± 2 |  |
| C=C(C)CN.CO/C=N/S | -1 ± 2 |  |
| COC1CC(C)(CN)[NH+]1[S-] | -6 ± 2 |  |
| COCCC(C)CNN=S | 0 ± 2 |  |

Reactions of [SiH3]C#C/C=[S+]\[BH-]1[C@H]2O[C@H]12

| product | reaction energy (kcal/mol) | kind |
|---|---|---|
| [SiH3]C=C=CSB1[C@H]2O[C@H]12 | -26 ± 1 | [1,5] hydrogen shift |

Reactions of COC(F)(F)C(C)=C=O

| product | reaction energy (kcal/mol) | kind |
|---|---|---|
| CO/C(F)=C(\C)C(=O)F | -7 ± 1 | [1,3] shift of a group |
| C=O.CC(C=O)=C(F)F | 23 ± 1 | loss of formaldehyde |
| CC(=C=O)C(=O)F.CF | 0 ± 1 | loss of fluoromethane |
| C=C(C=O)C(F)(F)OC | 1 ± 1 | [1,3] hydrogen shift |
| CC1=C(O)COC1(F)F | -16 ± 1 |  |
| COC(F)(F)C1CC1=O | 19 ± 1 |  |

Reactions of FC1=NNN1

| product | reaction energy (kcal/mol) | kind |
|---|---|---|
| N=NC(=N)F | -26 ± 1 | ring opening |
| N#CF.N=N | 5 ± 1 | retro-[2+2] cycloaddition |
| FC1=[NH+][N-]N1 | 24 ± 1 | [1,2] hydrogen shift |

Reactions of CC(=N)OC(C)(N)Cl

| product | reaction energy (kcal/mol) | kind |
|---|---|---|
| CC(=N)OC(C)=N.Cl | 12 ± 1 | loss of hydrogen chloride |
| CC(=N)Cl.CC(N)=O | -1 ± 1 |  |

Reactions of CC1=C(O)CN1CN

| product | reaction energy (kcal/mol) | kind |
|---|---|---|
| C=C(O)/C(C)=N/CN | -19 ± 1 | ring opening |
| C=C(O)/C(C)=N\CN | -17 ± 1 | ring opening |
| C=N.CC1=NCC1O | 13 ± 1 |  |
| C[C@]12O[C@H]1CN2CN | 9 ± 1 |  |

Reactions of C/C=C\CC(=N)ON

| product | reaction energy (kcal/mol) | kind |
|---|---|---|
| C=CCC.N#CON | 33 ± 1 |  |
| C=CC=C.N=CON | 27 ± 1 | loss of butadiene |
| CCC1CC(ON)=N1 | 10 ± 1 |  |
| C/C=C\C=C(/N)ON | 8 ± 1 |  |
| CC1CCC(ON)=N1 | -14 ± 1 |  |

Reactions of C=C(C[C@H](C)O)[C@@H](C)F

| product | reaction energy (kcal/mol) | kind |
|---|---|---|
| C=C(C)C(C)F.CC=O | 14 ± 1 | loss of acetaldehyde |
| C[C@H]1C[C@@](C)([C@@H](C)F)O1 | 3 ± 1 |  |
| C=CCC(=C)C(C)F.O | 17 ± 1 | loss of water |
| C[C@H]1C[C@H]([C@@H](C)F)CO1 | -8 ± 1 |  |
| C[C@@H](F)[C@H]1CC[C@H](O)C1 | -14 ± 1 |  |
| C.C=C(/C=C\O)C(C)F | 15 ± 1 | loss of methane |